Easiest reactions found, calculated (gas phase, electronic energies; products apart; closed-shell steps only; ±3 kJ/mol)

# C=C[C@H](CC)[C@](C)(O)F
1. C=CC(CC)C(C)=O.F; ΔE = 46 kJ/mol, barrier 178 kJ/mol  (loss of hydrogen fluoride)
2. C/C=C/CC.CC(=O)F; ΔE = 18 kJ/mol, barrier 191 kJ/mol
3. C=C/C(CC)=C(/C)O.F; ΔE = 72 kJ/mol, barrier 215 kJ/mol  (loss of hydrogen fluoride)
4. C/C=C/C(C)(O)F.C=C; ΔE = 106 kJ/mol, barrier 256 kJ/mol  (loss of ethylene)
5. CC[C@H]1[C@H](C)O[C@]1(C)F; ΔE = 14 kJ/mol, barrier 288 kJ/mol
6. CC[C@H]1CCO[C@]1(C)F; ΔE = -42 kJ/mol, barrier 324 kJ/mol
7. C.C=CC(CC)C(=O)F; ΔE = 20 kJ/mol, barrier 365 kJ/mol  (loss of methane)
8. C=CCCC.CC(=O)F; ΔE = 27 kJ/mol, barrier 371 kJ/mol
# CO[C@](C)(N)[C@@H](Cl)CO
1. CC(=N)C(Cl)CO.CO; ΔE = 70 kJ/mol, barrier 242 kJ/mol  (loss of methanol)
2. C=O.COC(C)(N)CCl; ΔE = 93 kJ/mol, barrier 414 kJ/mol  (loss of formaldehyde)